Computed reactions, easiest found (electronic energies, gas phase; relative to separate molecules; products apart, ions in contact; closed-shell steps only)

product, barrier, reaction energy (eV)

Start: NCS.[SiH4]
NCS[SiH3].[H][H]	1.73 ± 0.01	-0.36 ± 0.01
[H][H].[SiH3]NCS	1.88 ± 0.01	-0.25 ± 0.01
NC[SiH3].S	2.70 ± 0.01	-0.23 ± 0.01
Start: CC(=O)NCS.O=[O+][O-]
CC(=O)NC[S+]=O.[O-]O	0.58 ± 0.03	-2.20 ± 0.09
Start: Cc1c[nH]sc1=O.S=C(S)C1N=N1
C[C@@]1(N2N[C@H]2C(=S)S)C=NSC1=O	1.29 ± 0.04	-0.18 ± 0.04
C=C1C(=O)SN[C@@H]1N1N[C@H]1C(=S)S	1.56 ± 0.04	+0.17 ± 0.04
C[C@@H]1C(=O)SN[C@H]1N1N=C1C(=S)S	2.20 ± 0.04	+0.40 ± 0.04
CC1(N2N=C2C(=S)S)CNSC1=O	2.25 ± 0.04	+0.48 ± 0.04
Start: C#N.SCOc1ccccc1
SCO[C@]12C=C[C@H](C=C1)C=N2	1.92 ± 0.03	+0.92 ± 0.04
SCO[C@]12C=C[C@H](C=C1)N=C2	2.02 ± 0.04	+1.19 ± 0.04
SCOC1=C[C@@H]2C=C[C@H]1C=N2	2.05 ± 0.03	+1.02 ± 0.03
N#CC1(OCS)C=CCC=C1	2.33 ± 0.03	+0.55 ± 0.03
N=CSCOc1ccccc1	2.40 ± 0.03	-0.41 ± 0.03
N#CC1C=CCC(OCS)=C1	2.46 ± 0.04	+0.32 ± 0.03
N#C[C@H]1C=C[C@H](OCS)C=C1	2.46 ± 0.03	+0.46 ± 0.03
[CH]NSCOc1ccccc1	2.76 ± 0.03	+1.85 ± 0.03
Start: C[SiH2]CCC(C)(N)N
C[Si@@H]1CC[C@](C)(N)N1.[H][H]	2.11 ± 0.02	-0.11 ± 0.02
C[SiH2]CCC(C)=N.N	2.53 ± 0.02	+0.49 ± 0.02
C.C[SiH2]CCC(=N)N	3.76 ± 0.02	+0.29 ± 0.02
CC(=N)N.CC[SiH2]C	3.79 ± 0.02	+0.36 ± 0.02
CCC(N)(N)C[SiH2]C	4.01 ± 0.03	+0.01 ± 0.02
Start: CC1=C(C=O)CC1
C=C(C)C(=C)C=O	1.59 ± 0.01	-0.26 ± 0.01
C=C1CC/C1=C/O	1.60 ± 0.01	+0.45 ± 0.01
CC1=CC/C1=C/O	3.54 ± 0.01	+0.51 ± 0.01
Start: BrC1CNSC1
BrCC1CNS1	2.47 ± 0.02	+0.86 ± 0.02
Br.C1=CSNC1	2.57 ± 0.02	+0.90 ± 0.02
Br.C1=CNSC1	2.61 ± 0.02	+0.91 ± 0.02
C=NSCCBr	4.59 ± 0.02	+0.58 ± 0.02
Start: C=CN(C)C.NC(=O)CS
CC(OC(=N)CS)N(C)C	1.02 ± 0.03	-0.04 ± 0.03
CC(O/C(N)=C/S)N(C)C	1.24 ± 0.03	+0.20 ± 0.03
CN(C)C(S)CCC(N)=O	2.83 ± 0.04	-0.98 ± 0.03
C=C(N(C)C)C(N)(O)CS	3.24 ± 0.03	+0.16 ± 0.03
CN(C)CCNC(=O)CS	3.41 ± 0.03	-0.66 ± 0.03